Easiest reactions found, calculated (gas phase, electronic energies; reactants and products apart; from a machine-learned potential, ±3 kJ/mol)

Reactant: C#CC(=O)C(=O)OCCCC
Product: C#CC(=O)C(=O)O.C=CCC
Reaction energy: 72 kJ/mol
Barrier: 222 kJ/mol


Reactant: C=C(F)NN.C=C(F)ONC
Product: CNOC(C)(F)C/C(F)=N/N
Reaction energy: -194 kJ/mol
Barrier: 115 kJ/mol

Reactant: C=C(F)NN.C=C(F)ONC
Product: C=C(F)ON(C)C(C)(F)NN
Reaction energy: -114 kJ/mol
Barrier: 223 kJ/mol